Loss of hydrogen fluoride, calculated (electronic energies, gas phase; products apart; closed-shell steps only; ±0.6 kcal/mol)

barrier, reaction energy in kcal/mol
CCC[C@@](CC)(SC)[C@@H](O)F>>CCCC(C=O)(CC)SC.F  44.1  8.1
CC(C)C(F)SN>>CC(C)=CSN.F  51.6  11.3
B[C@@H](O)[C@@H](F)CC>>BC(O)/C=C/C.F  58.0  14.0
CC1=C(O)C(F)OCC1>>CC1=CCOC=C1O.F  58.2  23.8
C/N=C/[C@@H]1N[C@@H]1F>>C/N=C/C1C=N1.F  64.1  20.7
N[C@@H](CF)C[C@H]1CO1>>C=C(N)CC1CO1.F  64.4  5.8
NC(CC(F)(F)F)C(F)F>>F.F[C@@H]1N[C@@H]1CC(F)(F)F  78.3  29.6
CCC(=O)/C(F)=C(\C)F>>C=C=C(F)C(=O)CC.F  79.3  28.2
C=C(C)[C@@H]1C[C@@H]1F>>C=C(C)C1C=C1.F  80.4  34.2